Lowest calculated barriers found (electronic energies, gas phase; products apart, ions in contact; closed-shell steps only; machine-learned potential)

# CCC(C)[Si](C)(C)OC
1. C=O.CCC(C)[SiH](C)C; Ea = 339 ± 3 kJ/mol   energy change 211 ± 3 kJ/mol  (loss of formaldehyde)
2. C.C/C=C/C.C[Si](C)=O; Ea = 384 ± 3 kJ/mol   energy change 182 ± 3 kJ/mol
3. C.C=[Si](OC)C(C)CC; Ea = 388 ± 3 kJ/mol   energy change 219 ± 3 kJ/mol  (loss of methane)
4. C.C=CCC.C[Si](C)=O; Ea = 394 ± 3 kJ/mol   energy change 192 ± 3 kJ/mol
5. CCCC(C)[Si](C)(C)O; Ea = 428 ± 3 kJ/mol   energy change -54 ± 3 kJ/mol

# FC1(F)CCOC1[SiH3]
1. FC1=COCC1.F[SiH3]; Ea = 178 ± 2 kJ/mol   energy change -40 ± 2 kJ/mol
2. FC1(F)CCO[SiH2]C1; Ea = 265 ± 2 kJ/mol   energy change -204 ± 2 kJ/mol
3. F.FC1=C([SiH3])OCC1; Ea = 287 ± 2 kJ/mol   energy change 87 ± 2 kJ/mol  (loss of hydrogen fluoride)
4. C=CC(F)(F)C(O)[SiH3]; Ea = 339 ± 2 kJ/mol   energy change 47 ± 2 kJ/mol

# C[C@H]1ON[Si@]1(C)N
1. C.CC1ON[Si]1=N; Ea = 323 ± 2 kJ/mol   energy change 204 ± 2 kJ/mol  (loss of methane)

# COC1=C2C(C)P12
1. C/C=C1P=C/1OC; Ea = 69 ± 9 kJ/mol   energy change -104 ± 2 kJ/mol  (ring opening)
2. CC#CC(=P)OC; Ea = 194 ± 2 kJ/mol   energy change -101 ± 2 kJ/mol
3. COC1=CC(C)=P1; Ea = 201 ± 2 kJ/mol   energy change -76 ± 2 kJ/mol

# C=C=N[C@](O)(F)[C@H](C)F
1. CC#N.CC(F)C(=O)F; Ea = 101 ± 3 kJ/mol   energy change -86 ± 3 kJ/mol
2. C=C=NC(=O)C(C)F.F; Ea = 170 ± 3 kJ/mol   energy change 32 ± 3 kJ/mol  (loss of hydrogen fluoride)
3. C=C=N.CC(F)C(=O)F; Ea = 191 ± 3 kJ/mol   energy change 31 ± 3 kJ/mol
4. C/C(F)=C(\O)F.CC#N; Ea = 206 ± 3 kJ/mol   energy change 22 ± 3 kJ/mol
5. C#C/N=C(\O)C(C)F.F; Ea = 278 ± 3 kJ/mol   energy change 85 ± 3 kJ/mol  (loss of hydrogen fluoride)

# BC1CNC(=O)C1
1. BO[C@]12C[C@H]1CN2; Ea = 193 ± 2 kJ/mol   energy change 115 ± 2 kJ/mol
2. BC1CN=C(O)C1; Ea = 218 ± 2 kJ/mol   energy change 47 ± 2 kJ/mol  ([1,3] hydrogen shift)
3. [BH2-]=C1C[NH2+]C(=O)C1; Ea = 259 ± 2 kJ/mol   energy change 192 ± 2 kJ/mol  (hydrogen shift)
4. [BH2-]=CCC(=O)[NH+]=C; Ea = 311 ± 3 kJ/mol   energy change 243 ± 2 kJ/mol  (ring opening)
5. BC1C=C(O)NC1; Ea = 325 ± 2 kJ/mol   energy change 123 ± 2 kJ/mol  ([1,3] hydrogen shift)
6. BC(C)CN=C=O; Ea = 420 ± 2 kJ/mol   energy change 49 ± 2 kJ/mol
7. BCCC(=O)N=C; Ea = 441 ± 2 kJ/mol   energy change 107 ± 2 kJ/mol

# C[C@H](Br)O[C@H](C)N=O
1. Br.C=COC(C)N=O; Ea = 170 ± 2 kJ/mol   energy change 107 ± 2 kJ/mol  (loss of hydrogen bromide)
2. C/C=N/O.CC(=O)Br; Ea = 176 ± 2 kJ/mol   energy change -61 ± 2 kJ/mol
3. C=COC(C)Br.N=O; Ea = 211 ± 2 kJ/mol   energy change 129 ± 2 kJ/mol
4. C/C(=N\O)OC(C)Br; Ea = 269 ± 2 kJ/mol   energy change -80 ± 2 kJ/mol  ([1,3] hydrogen shift)
5. CC(Br)N=O.CC=O; Ea = 276 ± 2 kJ/mol   energy change 54 ± 2 kJ/mol  (loss of acetaldehyde)
6. CC(N=O)OCCBr; Ea = 298 ± 2 kJ/mol   energy change 26 ± 2 kJ/mol

# C/C(SN)=C(\O)CS
1. CC(=S)/C(O)=C\S.N; Ea = 207 ± 2 kJ/mol   energy change 17 ± 2 kJ/mol  (loss of ammonia)
2. CC(=C=O)SN.CS; Ea = 385 ± 2 kJ/mol   energy change 81 ± 2 kJ/mol  (loss of methanethiol)

# CN(SS)SCCl
1. C[NH+](S[S-])SCCl; Ea = 149 ± 2 kJ/mol   energy change 85 ± 9 kJ/mol  ([1,3] hydrogen shift)
2. C/N=[S+]/CCl.[S-]S; Ea = 165 ± 9 kJ/mol   energy change 150 ± 9 kJ/mol  (dissociation)
3. [CH2-][S+](Cl)N(C)SS; Ea = 183 ± 2 kJ/mol   energy change 125 ± 2 kJ/mol  ([1,2] shift of a group)
4. CN(CSCl)SS; Ea = 207 ± 2 kJ/mol   energy change -16 ± 2 kJ/mol

# C=C(C)CC(=O)SC(=O)F
1. C=C(C)CC(=O)OC(F)=S; Ea = 105 ± 3 kJ/mol   energy change 53 ± 3 kJ/mol  ([1,3] shift of a group)
2. C=C(C)C=C=O.OC(F)=S; Ea = 166 ± 3 kJ/mol   energy change 137 ± 3 kJ/mol
3. CC1=CC(=O)SC(O)(F)C1; Ea = 218 ± 3 kJ/mol   energy change -38 ± 3 kJ/mol
4. C=C1COC(F)SC(=O)C1; Ea = 278 ± 3 kJ/mol   energy change 64 ± 3 kJ/mol
5. C=C(O)SC(=O)F.C=C=C; Ea = 324 ± 3 kJ/mol   energy change 211 ± 3 kJ/mol

# C[C@H](S)[C@@]1(CC=O)SC[C@H]1C
1. C=C[C@@]1(CC=O)SC[C@H]1C.S; Ea = 301 ± 3 kJ/mol   energy change 93 ± 3 kJ/mol  (loss of hydrogen sulfide)
2. CC=S.C[C@@H]1CS[C@H]1CC=O; Ea = 342 ± 3 kJ/mol   energy change 98 ± 3 kJ/mol
3. CCCS/C(=C\C=O)C(C)S; Ea = 378 ± 3 kJ/mol   energy change 7 ± 3 kJ/mol

# CNC(O)(N=N)/C(N)=C/N
1. CN/C(O)=C(/N)CN.N#N; Ea = 73 ± 3 kJ/mol   energy change -197 ± 3 kJ/mol  (loss of nitrogen)
2. CN[C]/C(N)=C/N.N#N.O; Ea = 184 ± 3 kJ/mol   energy change -45 ± 3 kJ/mol
3. CN[C@]1(O)N(N)[C@]1(N)C=N; Ea = 241 ± 3 kJ/mol   energy change 39 ± 3 kJ/mol